Easiest reactions found, calculated (gas phase, no zero-point energy; products apart; closed-shell steps only; from a machine-learned potential)

{"reactant": "CC(N)C/C(O)=C/N", "reactions_kcal_mol": [{"product": "C=C(O)CN.C=CN", "barrier": 61.9, "reaction_energy": 27.2, "error": 0.6}, {"product": "C[C@@H](N)C[C@@H](O)[C]N", "barrier": 63.4, "reaction_energy": 37.8, "error": 0.6, "type": "[1,2] hydrogen shift"}, {"product": "CC(N)CC=C=O.N", "barrier": 75.3, "reaction_energy": 15.6, "error": 0.6, "type": "loss of ammonia"}, {"product": "C=CC/C(O)=C/N.N", "barrier": 78.9, "reaction_energy": 20.8, "error": 0.6, "type": "loss of ammonia"}, {"product": "CC(N)C=C=CN.O", "barrier": 87.1, "reaction_energy": 34.2, "error": 0.6, "type": "loss of water"}]}

* * *

{"reactant": "C=CC#CNC1=C[SiH2]1", "reactions_kcal_mol": [{"product": "C=C/C=[C-]/[NH+]=C1C=[SiH]/1", "barrier": 54.4, "reaction_energy": 43.1, "error": 2.1, "type": "[1,5] hydrogen shift"}, {"product": "CC=C=[C-]/[NH+]=C1C=[SiH]/1", "barrier": 58.3, "reaction_energy": 42.5, "error": 2.1, "type": "[1,7] hydrogen shift"}, {"product": "C=CC#C/N=C\\C=[SiH2]", "barrier": 68.3, "reaction_energy": -2.0, "error": 0.6}, {"product": "CC=C=C=NC1=C[SiH2]1", "barrier": 69.6, "reaction_energy": 4.7, "error": 0.6, "type": "[1,5] hydrogen shift"}, {"product": "C=CC#C/N=C/C=[SiH2]", "barrier": 72.0, "reaction_energy": -1.2, "error": 0.6}, {"product": "C=CC1=CN1C1=C[SiH2]1", "barrier": 73.0, "reaction_energy": 38.4, "error": 0.6}]}